Easiest reactions found, calculated (electronic energies, gas phase; relative to the pair in contact; products in contact; closed-shell steps only; machine-learned potential)

C=N.[NH3+]C[SiH3]

| product | reaction energy (kJ/mol) | barrier (kJ/mol) |
|---|---|---|
| C=[NH+]C[SiH3].N | -29 ± 1 | 303 ± 2 |
| C=[NH+]NC[SiH3].[H][H] | 220 ± 1 | 486 ± 2 |

CC[SiH2]O.[Cl-]

| product | reaction energy (kJ/mol) | barrier (kJ/mol) |
|---|---|---|
| CC[SiH]([O-])Cl.[H][H] | 0 ± 2 | 127 ± 1 |
| C[CH-][SiH2]Cl.O | 175 ± 2 | 212 ± 1 |
| CCl.[CH2-][SiH2]O | 255 ± 1 | 391 ± 8 |

C=[N+]([O-])[O-].O=C(F)CF

| product | reaction energy (kJ/mol) | barrier (kJ/mol) |
|---|---|---|
| C[N+](=O)[O-].[O-]/C(F)=C/F | 20 ± 3 | 73 ± 3 |
| C=[N+]([O-])OCC([O-])(F)F | -14 ± 3 | 84 ± 3 |
| O=[N+]([O-])CCF.[C-]#[O+].[F-] | -30 ± 3 | 226 ± 3 |